Lowest calculated barriers found (gas phase, electronic energies; reactants and products apart; from a machine-learned potential)

# C=C1[C@H]2C=C[C@@]12C
* C=C1C=CC=C1C, barrier 67 ± 9 kJ/mol; ΔE = -257 ± 1 kJ/mol  (ring opening)
* C=C1[C@@H]2C(C)=C[C@H]12, barrier 148 ± 1 kJ/mol; ΔE = -8 ± 1 kJ/mol  ([1,3] shift of a group)
* C=C=C1CC=C1C, barrier 261 ± 8 kJ/mol; ΔE = -81 ± 1 kJ/mol

# C=CP(C)C.F
* CC(F)P(C)C, barrier 171 ± 2 kJ/mol; ΔE = -58 ± 2 kJ/mol  (addition)
* CP(C)CCF, barrier 198 ± 2 kJ/mol; ΔE = -54 ± 2 kJ/mol  (addition)
* C=C.CP(C)F, barrier 252 ± 2 kJ/mol; ΔE = -49 ± 2 kJ/mol
* C.C=CP(C)F, barrier 265 ± 2 kJ/mol; ΔE = -61 ± 2 kJ/mol
* C=CF.CPC, barrier 378 ± 2 kJ/mol; ΔE = +67 ± 2 kJ/mol
* C=C(F)P(C)C.[H][H], barrier 400 ± 2 kJ/mol; ΔE = +91 ± 2 kJ/mol
* CP(C)/C=C/F.[H][H], barrier 405 ± 2 kJ/mol; ΔE = +90 ± 2 kJ/mol

# N=CC(=N)CC#CN
* N=C=C1CC1(N)C=N, barrier 220 ± 2 kJ/mol; ΔE = +50 ± 2 kJ/mol
* N=C=CCC(=N)C=N, barrier 342 ± 2 kJ/mol; ΔE = -42 ± 2 kJ/mol